Easiest reactions found, calculated (gas phase, electronic energies; closed-shell steps only; ±0.6 kcal/mol)

{
  "reactant": "C[Si](C)(C)/C=C\\CC=O",
  "reactions_kcal_mol": [
    {
      "product": "C[Si](C)(C)OC1C=CC1",
      "reaction_energy": -8.4,
      "barrier": 59.0
    },
    {
      "product": "C[C@H]1[C@H]2C[C@H]2O[Si]1(C)C",
      "reaction_energy": -20.6,
      "barrier": 59.0
    },
    {
      "product": "C[Si](C)(C)C1CC=CO1",
      "reaction_energy": 0.4,
      "barrier": 62.2
    },
    {
      "product": "CC1C=CCO[Si]1(C)C",
      "reaction_energy": -31.1,
      "barrier": 64.2
    },
    {
      "product": "C[Si](C)(C)/C=C\\C=C\\O",
      "reaction_energy": 3.6,
      "barrier": 66.4,
      "type": "[1,3] hydrogen shift"
    },
    {
      "product": "C/C=C\\[Si](C)(C)CC=O",
      "reaction_energy": -2.5,
      "barrier": 87.3
    }
  ]
}